Calculated reactions (gas phase, no zero-point energy; relative to the pair in contact; products in contact; closed-shell steps only; ±0.5 kcal/mol)

C[C+:2](c1ccc(F)cc1)[CH3:1].[OH2:3] → C[C:2](c1ccc(F)cc1)=[OH+:3].[CH4:1] (exchange): broken C1-C2, O3-H4; formed C1-H4, C2-O3; Ea = 64.9 kcal/mol, ΔE -0.1 kcal/mol


C=C[C:1](C=C)=[O:2].[SH-:3] → C=C[C:1](C=C)([OH:2])[S-:3] (addition): broken S3-H4; formed C1-S3, O2-H4; Ea = 23.8 kcal/mol, ΔE -5.7 kcal/mol

C=C[C:1](C=[CH2:2])=[O:3].[SH-:4] → C=C[C:1](C=[CH-:2])([OH:3])[SH:4] (addition): broken C2-H5; formed C1-S4, O3-H5; Ea = 37.1 kcal/mol, ΔE 36.6 kcal/mol

C=C[C:2]([CH:1]=C)=[O:3].[SH-:4] → C=C[C:2]([C-:1]=C)([OH:3])[SH:4] (addition): broken C1-H5; formed C2-S4, O3-H5; Ea = 53.7 kcal/mol, ΔE 39.9 kcal/mol